Calculated reactions and barriers (gas phase, no zero-point energy; products apart; closed-shell steps only; machine-learned potential)

C[C@H](Cl)[C@@:1]1(C)S[N:4](C)[CH2:3][O:2]1 → CC(Cl)[C:1](C)=S=[N:4]C.[O:2]=[CH2:3] (retro-[3+2] cycloaddition): broken C1–O2, C3–N4; barrier 2.45 ± 0.04 eV; reaction energy +2.10 ± 0.03 eV

C[C@H](Cl)[C@]1(C)O[CH2:1][N:2](C)[S:3]1 → C[C@H](Cl)[C@](C)(O/[CH:1]=[N:2]\C)[SH:3] (rearrangement): broken C1–H4, N2–S3; formed S3–H4; barrier 2.85 ± 0.09 eV; reaction energy +0.04 ± 0.03 eV